Calculated reactions (electronic energies, gas phase; relative to separate molecules; products apart, ions in contact; machine-learned potential)

reactant: OC1CS[CH:4]=[CH:3]1.S=C=[C:2]=C=[NH:1]
product: O[C@@H]1CS[C@@H:4]([C:2](=C=S)C#[N:1])[CH2:3]1
bonds: broken N1-H5; formed C2-C4, H5-C3
reaction energy: -39 ± 1 kcal/mol
barrier: 18 ± 1 kcal/mol

reactant: OC1CS[CH:4]=[CH:3]1.S=C=[C:2]=C=[NH:1]
product: O[C@@H]1CS[CH2:4][C@H:3]1[C:2](=C=S)C#[N:1]
bonds: broken N1-H5; formed C2-C3, H5-C4
reaction energy: -37 ± 1 kcal/mol
barrier: 27 ± 1 kcal/mol

reactant: N=[C:1]=[C:2]=C=S.O[CH:3]1C=[CH:4]SC1
product: N=[CH:1][C:2](=C=S)[CH:4]1C=[C:3](O)CS1
bonds: broken C3-H5; formed C1-H5, C2-C4
reaction energy: -27 ± 1 kcal/mol
barrier: 33 ± 1 kcal/mol

reactant: N=[C:1]=[C:2]=C=S.O[CH:3]1C=[CH:4]SC1
product: N=[C:1]([CH:2]=C=S)[CH:4]1C=[C:3](O)CS1
bonds: broken C3-H5; formed C1-C4, C2-H5
reaction energy: -29 ± 1 kcal/mol
barrier: 42 ± 1 kcal/mol

reactant: O[CH:3]1C=[CH:4]SC1.S=C=C=[C:2]=[NH:1]
product: O[C:3]1=C[CH:4]([C:2](=C=C=S)[NH2:1])SC1
bonds: broken C3-H5; formed N1-H5, C2-C4
reaction energy: -25 ± 1 kcal/mol
barrier: 43 ± 1 kcal/mol

reactant: C[C:1]12[SiH2]C[N:3]([CH2:2]1)[CH2:4]2
product: C[C:1]([SiH2]C[N:3]=[CH2:4])=[CH2:2]
bonds: broken C1-C4, C2-N3
reaction energy: -7 ± 1 kcal/mol
barrier: 45 ± 2 kcal/mol

reactant: C[C:1]12CN(C[SiH2:2]1)[CH2:3]2
product: C[C:1]1=[CH:3]N(C[SiH3:2])C1
bonds: broken C1-Si2, C3-H4; formed Si2-H4
reaction energy: 15 ± 1 kcal/mol
barrier: 75 ± 2 kcal/mol

reactant: CN[C:1](N)(/N=C/N)[S:2]CO
product: CN/[C:1](N)=N/C=[NH2+].OC[S-:2]
bonds: broken C1-S2
reaction energy: 8 ± 1 kcal/mol
barrier: 11 ± 1 kcal/mol

reactant: CNC(N)(SCO)/[N:1]=C/[NH2:2]
product: CNC(N)(SCO)[NH:1]C=[NH:2]
bonds: broken N2-H3; formed N1-H3
reaction energy: -1 ± 1 kcal/mol
barrier: 49 ± 1 kcal/mol

reactant: CNC(N)(/N=C/N)[S:1][CH2:2][OH:3]
product: CNC(N)(/N=C/N)[SH:1].[CH2:2]=[O:3]
bonds: broken S1-C2, O3-H4; formed S1-H4
reaction energy: 21 ± 1 kcal/mol
barrier: 53 ± 1 kcal/mol

reactant: CC/C(=C(\Cl)[CH:2](N)[F:3])[OH:1]
product: CCC(/C(Cl)=[CH:2]/N)=[O:1].[FH:3]
bonds: broken O1-H4, C2-F3; formed F3-H4
reaction energy: -1 ± 1 kcal/mol
barrier: 12 ± 1 kcal/mol

reactant: CC/C(=C(\Cl)[CH:2](N)[F:3])[OH:1]
product: CCC(/C(Cl)=[CH:2]\N)=[O:1].[FH:3]
bonds: broken O1-H4, C2-F3; formed F3-H4
reaction energy: -2 ± 1 kcal/mol
barrier: 19 ± 1 kcal/mol

reactant: CC/C(O)=C(\Cl)[CH:1]([NH2:2])[F:3]
product: CC/C(O)=C(\Cl)[CH:1]=[NH:2].[FH:3]
bonds: broken C1-F3, N2-H4; formed F3-H4
reaction energy: 15 ± 1 kcal/mol
barrier: 41 ± 1 kcal/mol

reactant: C/[CH:1]=[O+]/[C:2](F)(F)[F:3]
product: C[CH:1]([O+]=[C:2](F)F)[F:3]
bonds: broken C2-F3; formed C1-F3
reaction energy: 7 ± 1 kcal/mol
barrier: 37 ± 1 kcal/mol

reactant: F[C:2](F)(/[O+]=C/[CH3:1])[F:3]
product: F[C:2](F)=[O+]C=[CH2:1].[FH:3]
bonds: broken C1-H4, C2-F3; formed F3-H4
reaction energy: 18 ± 1 kcal/mol
barrier: 49 ± 1 kcal/mol

reactant: C/[CH:1]=[O+:2]/[C:3](F)(F)F
product: C[C:1]#[O+:2].F[CH:3](F)F
bonds: broken C1-H4, O2-C3; formed C3-H4
reaction energy: -5 ± 1 kcal/mol
barrier: 55 ± 1 kcal/mol

reactant: FC(F)(F)/[O+:2]=C/[CH3:1]
product: FC(F)(F)[OH+:2]C=[CH2:1]
bonds: broken C1-H3; formed O2-H3
reaction energy: 22 ± 1 kcal/mol
barrier: 66 ± 1 kcal/mol

reactant: FC(F)(F)/[O+]=[CH:2]/[CH3:1]
product: FC(F)(F)[O+]=[C:2]=[CH2:1].[H:3][H:4]
bonds: broken C1-H3, C2-H4; formed H3-H4
reaction energy: 62 ± 1 kcal/mol
barrier: 71 ± 1 kcal/mol

reactant: C/[CH:1]=[O+]/[C:2](F)(F)[F:3]
product: C[C:1]O[C+:2](F)F.[FH:3]
bonds: broken C1-H4, C2-F3; formed F3-H4
reaction energy: 79 ± 1 kcal/mol
barrier: 84 ± 1 kcal/mol

reactant: FCO[C:3]1=C[O:4][CH:2](C=[O:1])CO1
product: FCO[C:3]1(C=[O:4])OC[CH:2]=C[O:1]1
bonds: broken C2-O4; formed O1-C3
reaction energy: -9 ± 1 kcal/mol
barrier: 34 ± 1 kcal/mol

reactant: FCOC1=CO[CH:2](C=[O:1])CO1
product: FCOC1=CO/[C:2](=C/[OH:1])CO1
bonds: broken C2-H3; formed O1-H3
reaction energy: 8 ± 1 kcal/mol
barrier: 69 ± 1 kcal/mol